[1,5] hydrogen shift, calculated reaction energy (gas phase, no zero-point energy; closed-shell steps only; from a machine-learned potential, ±3 kJ/mol)

(reaction energy; kJ/mol)
N/C(CBr)=C1/C=NC1 | N/C(=C/Br)C1=CNC1 | +33
CCCC1=NC1=N | CC/C=C1N=C\1N | +7
C#C/C(SN=C=S)=C(\N)C=N | C=C=C(SN=C=S)C(=N)C=N | +31
C/C(CS)=C1/CCC=N1 | C=C(CS)C1=NCCC1 | +1
COC1=CC(F)C=C=C1 | COC1=CC#CC(F)C1 | +39
C=C(B(C)O)C(OC)=C(N)N | CO/C(C(=N)N)=C(/C)B(C)O | -32